Isomers, calculated energies in kcal/mol (gas phase, electronic energies; best shapes found; from a machine-learned potential, ±0.6 kcal/mol)

CS(=O)(=O)/C=C/CN=C=O  0.0
C=CC(OC#N)S(C)(=O)=O  30.4
C=CC1OS1(C)(=O)OC#N  73.9
C=CC(OC#N)S(=C)(=O)O  74.9

C=C(CC=O)C(C)=N  0.0
C=C1CCON=C1C  26.0
C=CC(=C)/C(C)=N\O  36.5
C=CC(=C)C(C)N=O  54.0

CCCC(=N)[O-]  0.0
CC/C=C(/N)[O-]  16.0
CC/C=C(/[NH-])O  29.0
C[CH-]CC(N)=O  37.5

CO/C=C/CC(=O)C#N  0.0
C=C/C(OC)=C(/O)C#N  1.5
C=C/C(OC)=C(\O)C#N  5.6
COC1=CCC1(O)C#N  10.7
CO[C@]12CC[C@@]1(C#N)O2  20.3

C=C/C(=C\C=O)C(F)(Cl)ON  0.0
C=C/C(=C/C=O)C(F)(Cl)ON  1.2
C=C[C@]1([C@@](F)(Cl)ON)C=CO1  25.4

C=NCOC(N)=O  0.0
NC(=O)ON1CC1  45.6
N=C(O)ON1CC1  61.1
[NH2+]=C1OCC[N-]O1  79.8

N/C=C1/CNN/C1=N\S  0.0
N=C1NNC/C1=C/NS  4.8
N=CC1=C(NS)NNC1  8.2
N=C[C@H]1CNN[C@@]12NS2  22.0
[NH-]/C=C1/C[NH2+]N=C1NS  27.0
N=CC1C[N-][NH+]=C1NS  31.9